Easiest reactions found, calculated (gas phase, electronic energies; reactants and products apart; closed-shell steps only)

reaction, barrier, reaction energy (kcal/mol)
C=C(N)N(C(C)C)C(C)C >> C=C([NH-])[NH+](C(C)C)C(C)C  43.5 ± 0.7  30.9 ± 0.7
C=C(N)N(C(C)C)C(C)C >> CC(=N)N(C(C)C)C(C)C  57.0 ± 0.7  -10.4 ± 0.7
C=C(N)N(C(C)C)C(C)C >> CC(C)C/C(N)=N/C(C)C  76.7 ± 0.7  -18.6 ± 0.7
FC12ON1CC2=C=S >> FC1=C(C#[S+])C[N-]O1  25.0 ± 0.6  11.7 ± 2.1
FC12ON1CC2=C=S >> O=C(F)N1CC1=C=S  31.0 ± 2.1  -43.2 ± 0.6
C#C[Si@@]1(C)PC[C@@]1(C=C)CC >> C#C[SiH](C)P1CC=C(CC)C1  75.1 ± 2.2  -12.9 ± 0.8
C#C[Si@@]1(C)PC[C@@]1(C=C)CC >> C.C#C[Si]1=PCC1(C=C)CC  75.8 ± 0.8  36.7 ± 0.8
C#C[Si@@]1(C)PC[C@@]1(C=C)CC >> C#C[Si@@]1(C)P(C)[C@@]1(C=C)CC  88.0 ± 0.8  7.5 ± 0.8
C/C=C/OC=N.OC1=C[C@@]23C[C@@]12O3 >> CC[C@H](OC=N)OC1=C[C@@]23C[C@@]12O3  41.5 ± 0.9  -18.9 ± 0.9
C/C=C/OC=N.OC1=C[C@@]23C[C@@]12O3 >> CC[C@@H](OC=N)OC1=C[C@@]23C[C@@]12O3  44.5 ± 0.9  -18.9 ± 0.9